Calculated reaction energies (gas phase, electronic energies; reactants and products apart; closed-shell steps only)

reactant: C1O[NH:4]C1=[O:3].CCC/[CH:1]=[CH:2]/N
product: CCC[CH2:1][CH:2](N)[O:3]C1=[N:4]OC1
bonds: broken N4–H5; formed C1–H5, C2–O3
reaction energy: -52 ± 3 kJ/mol

reactant: C1ON[C:4]1=[O:3].CC[CH2:1]/C=[CH:2]/N
product: CC/[CH:1]=C/[C@@H:2](N)[C@:4]1([OH:3])CON1
bonds: broken C1–H5; formed C2–C4, H5–O3
reaction energy: -26 ± 3 kJ/mol

reactant: C1ON[C:4]1=[O:3].CCC/[CH:1]=C/[NH2:2]
product: CCC[C@H:1](C=[NH:2])[O:3][C@H:4]1CON1
bonds: broken N2–H5; formed C1–O3, H5–C4
reaction energy: 20 ± 3 kJ/mol

* * *

reactant: N#CC1=N[O:1][CH2:2]N1
product: N#C/C(=N/[O-:1])[NH+]=[CH2:2]
bonds: broken O1–C2
reaction energy: 113 ± 2 kJ/mol

reactant: N#CC1=N[O:1]C[NH:2]1
product: N#CC1=N[OH+:1]C[N-:2]1
bonds: broken N2–H3; formed O1–H3
reaction energy: 165 ± 2 kJ/mol

reactant: N#C[C:1]1=NO[CH2:2]N1
product: N#C[CH:1]1[N-]O[CH:2]=[NH+]1
bonds: broken C2–H3; formed C1–H3
reaction energy: 152 ± 2 kJ/mol

reactant: N#CC1=[N:1]O[CH2:2]N1
product: N#C[C-]1[NH+]=[CH:2]O[NH:1]1
bonds: broken C2–H3; formed N1–H3
reaction energy: 190 ± 2 kJ/mol

reactant: N#CC1=N[O:1][CH2:2][NH:3]1
product: N#C/C(N=[O:1])=[N:3]/[CH3:2]
bonds: broken O1–C2, N3–H4; formed C2–H4
reaction energy: 121 ± 9 kJ/mol

* * *

reactant: C1[N:2]2C(=[CH2:1])[C:3]12[NH2:4].N=C1C[C:5]1([NH2:6])[F:7]
product: C1[N:2]=C([CH3:1])[C:3]1=[NH:4].N=C1C[C:5]1=[NH:6].[FH:7]
bonds: broken N2–C3, N4–H8, C5–F7, N6–H9; formed C1–H9, H8–F7
reaction energy: -48 ± 4 kJ/mol

reactant: N=C1CC1(F)[NH2:3].NC12CN1[C:2]2=[CH2:1]
product: N=C1C[C@@]1(F)[NH:3][CH2:1][C@@H:2]1N2C[C@@]21N
bonds: broken N3–H4; formed C1–N3, C2–H4
reaction energy: -81 ± 4 kJ/mol

* * *

reactant: C[C@@H:1]1[C:2](=O)[C@:3]2(C)N[C@H:4]12
product: C/[CH:1]=[CH:4]\N[C:3](C)=[C:2]=O
bonds: broken C1–C2, C3–C4
reaction energy: 5 ± 2 kJ/mol

reactant: C[C@]12C(=[O:2])[C@@H:1](C)[C@H:4]1[NH:3]2
product: CC1(/C(=[CH:1]/C)[OH:2])[N:3]=[CH:4]1
bonds: broken C1–C4, N3–H5; formed O2–H5
reaction energy: 56 ± 2 kJ/mol

reactant: C[C@@H]1C(=O)[C@@:1]2([CH3:2])[C@@H]1[NH:3]2
product: C[C@@H]1C(=O)[C:1](=[CH2:2])[C@@H]1[NH2:3]
bonds: broken C1–N3, C2–H4; formed N3–H4
reaction energy: -30 ± 2 kJ/mol

reactant: C[C@H:1]1[C@@H]2[C@:3](C)([C:2]1=O)[NH:4]2
product: C[CH2:1]C1[C:3](C)=[N:4]1.[O+]#[C-:2]
bonds: broken C1–C2, C2–C3, N4–H5; formed C1–H5
reaction energy: 25 ± 2 kJ/mol

reactant: C[C@@]12N[C@@H]1[C@H:1](C)C2=[O:2]
product: C[C@@]12N[C@@H]1[C:1](C)=C2[OH:2]
bonds: broken C1–H3; formed O2–H3
reaction energy: 108 ± 2 kJ/mol

* * *

reactant: CC[C@H]1C[C@@H]([NH2:2])C(=S)C(Cl)=[CH:1]1
product: CC[C@H]1C[C@@H]2C([S-])=C(Cl)[C@H:1]1[NH2+:2]2
bonds: formed C1–N2
reaction energy: 114 ± 3 kJ/mol

reactant: CC[C@H]1C[C@@H:2](N)C(=S)C(Cl)=[CH:1]1
product: CCC1C[C:2](=[NH2+])C([S-])=C(Cl)[CH2:1]1
bonds: broken C2–H3; formed C1–H3
reaction energy: 0 ± 3 kJ/mol

reactant: CC[C@@H:1]1C=C(Cl)[C:2](=S)[C@H:3](N)[CH2:4]1
product: CC/[CH:1]=C/C(Cl)=[C:2]=S.N[CH:3]=[CH2:4]
bonds: broken C1–C4, C2–C3
reaction energy: 213 ± 3 kJ/mol

reactant: CC[C@@H]1C=C(Cl)C(=S)[C@H:1]([NH2:2])[CH2:3]1
product: CCC(/C=C(/Cl)C(=S)[CH:1]=[NH:2])[CH3:3]
bonds: broken C1–C3, N2–H4; formed C3–H4
reaction energy: 93 ± 3 kJ/mol

* * *

reactant: CCN(N)C(C=[C:1]=O)N=[S:2]
product: CCN(N)C1C=[C:1]([O-])[S+:2]=N1
bonds: formed C1–S2
reaction energy: 0 ± 9 kJ/mol

reactant: C[CH2:1][N:2](N)[CH:3](C=C=O)N=[S:4]
product: C/[CH:1]=[N:2]/N.O=C=C/[CH:3]=N/[SH:4]
bonds: broken C1–H5, N2–C3; formed S4–H5
reaction energy: -44 ± 3 kJ/mol

reactant: CCN(N)[CH:1](C=C=O)N=[S:2]
product: CCN(N)/[C:1](C=C=O)=N/[SH:2]
bonds: broken C1–H3; formed S2–H3
reaction energy: -131 ± 3 kJ/mol